Computed reactions, easiest found (electronic energies, gas phase; reactants and products apart; from a machine-learned potential, ±4 kJ/mol)

From CCC(=O)Cl.c1ccoc1
1. CC[C@@]1(Cl)O[C@H]2C=C[C@@H]1O2; ΔE = +53 kJ/mol; Ea = 126 kJ/mol
2. C/C=C(\Cl)OC1C=COC1; ΔE = +91 kJ/mol; Ea = 199 kJ/mol
3. C/C=C(/Cl)OC1CC=CO1; ΔE = +66 kJ/mol; Ea = 205 kJ/mol
4. C[C@@H](C(=O)Cl)[C@H]1C=CCO1; ΔE = -14 kJ/mol; Ea = 232 kJ/mol
5. C[C@@H](C(=O)Cl)[C@@H]1C=CCO1; ΔE = -15 kJ/mol; Ea = 240 kJ/mol
6. O=C(Cl)CCC1C=CCO1; ΔE = -15 kJ/mol; Ea = 285 kJ/mol
7. CC[C@@](O)(Cl)[C@H]1C=C=CO1; ΔE = +268 kJ/mol; Ea = 397 kJ/mol

* * *

From CC(C)CC(=O)Cl.c1ccoc1
1. CC(C)CC(=O)[C@@H]1C=C[C@H](Cl)O1; ΔE = -6 kJ/mol; Ea = 152 kJ/mol
2. CC(C)CC(=O)[C@@H]1C=CO[C@@H]1Cl; ΔE = +3 kJ/mol; Ea = 175 kJ/mol
3. CC(C)(CC(=O)Cl)C1C=COC1; ΔE = -21 kJ/mol; Ea = 441 kJ/mol

* * *

From COCCC(=O)Cl.c1ccoc1
1. COCC[C@@]1(Cl)O[C@H]2C=C[C@@H]1O2; ΔE = +51 kJ/mol; Ea = 133 kJ/mol
2. COCCC(=O)c1ccoc1.Cl; ΔE = -15 kJ/mol; Ea = 181 kJ/mol
3. Cl[C@@]1([C@@H]2C=COC2)CCOCO1; ΔE = -41 kJ/mol; Ea = 283 kJ/mol

* * *

From O=C(Cl)CC(F)(F)F.c1ccoc1
1. FC(F)(F)C[C@@]1(Cl)O[C@H]2C=C[C@@H]1O2; ΔE = +51 kJ/mol; Ea = 121 kJ/mol
2. O=C(CC(F)(F)F)[C@@H]1C=CO[C@@H]1Cl; ΔE = -10 kJ/mol; Ea = 174 kJ/mol
3. FC(F)(F)/C=C(\Cl)OC1C=COC1; ΔE = +94 kJ/mol; Ea = 188 kJ/mol
4. O=C(Cl)[C@@H]([C@@H]1C=CCO1)C(F)(F)F; ΔE = -9 kJ/mol; Ea = 221 kJ/mol

* * *

From CC(=O)Cl.c1ccoc1
1. CC(=O)[C@@H]1C=C[C@H](Cl)O1; ΔE = -7 kJ/mol; Ea = 153 kJ/mol
2. C=C(Cl)OC1C=COC1; ΔE = +100 kJ/mol; Ea = 203 kJ/mol
3. C=C(Cl)OC1CC=CO1; ΔE = +75 kJ/mol; Ea = 206 kJ/mol
4. O=C(Cl)CC1C=CCO1; ΔE = -12 kJ/mol; Ea = 236 kJ/mol

* * *

From CC(=O)OCC(=O)Cl.c1ccoc1
1. C[C@@]1(OCC(=O)Cl)O[C@H]2C=C[C@@H]1O2; ΔE = +79 kJ/mol; Ea = 157 kJ/mol
2. CC(=O)O[C@@H](C(=O)Cl)[C@H]1C=CCO1; ΔE = -20 kJ/mol; Ea = 217 kJ/mol
3. CC(=O)O[C@@H](C(=O)Cl)[C@@H]1C=CCO1; ΔE = -18 kJ/mol; Ea = 229 kJ/mol
4. C=C(OCC(=O)Cl)OC1CC=CO1; ΔE = +113 kJ/mol; Ea = 231 kJ/mol
5. O=C(Cl)COC(=O)CC1C=CCO1; ΔE = -12 kJ/mol; Ea = 251 kJ/mol

* * *

From O=C(Cl)CCCl.c1ccoc1
1. O=C(CCCl)[C@@H]1C=C[C@H](Cl)O1; ΔE = -11 kJ/mol; Ea = 146 kJ/mol
2. O=C(CCCl)[C@@H]1C=CO[C@@H]1Cl; ΔE = -4 kJ/mol; Ea = 177 kJ/mol
3. ClC/C=C(/Cl)OC1C=COC1; ΔE = +83 kJ/mol; Ea = 184 kJ/mol
4. ClC/C=C(\Cl)OC1C=COC1; ΔE = +88 kJ/mol; Ea = 187 kJ/mol
5. O=C(Cl)C[C@@H](Cl)[C@H]1C=CCO1; ΔE = -23 kJ/mol; Ea = 277 kJ/mol

* * *

From CN(C)CC(=O)Cl.c1ccoc1
1. CN(C)CC(=O)[C@@H]1C=C[C@H](Cl)O1; ΔE = -1 kJ/mol; Ea = 135 kJ/mol
2. CN(C)/C=C(\Cl)OC1C=COC1; ΔE = +93 kJ/mol; Ea = 197 kJ/mol
3. CN(CC(=O)Cl)CC1C=CCO1; ΔE = -12 kJ/mol; Ea = 288 kJ/mol